Computed activation energies (gas phase, no zero-point energy; closed-shell steps only)

**C/N=C1\C(C)=CCC1CS**

| product | barrier (kcal/mol) |
|---|---|
| CN[C@@]12SC[C@@H]1CC=C2C | 23 ± 1 |
| C/N=C1/[C@@H]2CS[C@@H](C2)[C@H]1C | 57 ± 1 |
| CNC1=C(CS)CC=C1C | 71 ± 1 |
| C=NC1=C(C)CCC1CS | 86 ± 1 |

**CC1=CC2=C(SC2)C1=S**

| product | barrier (kcal/mol) |
|---|---|
| C=C1C=C(C)C(=S)C1=S | 22 ± 2 |
| CC1=C2SC23SCC3=C1 | 32 ± 1 |
| CC12C=C3CSC3=C1S2 | 33 ± 1 |
| CC1=CC2C=[S+]C2=C1[S-] | 50 ± 1 |
| C=C1C=C2CSC2C1=S | 71 ± 1 |

**C/N=C1\OC(C)CN1C**

| product | barrier (kcal/mol) |
|---|---|
| C=CCN(C)C(=O)NC | 62 ± 1 |
| C/N=C/N(C)CC(C)=O | 85 ± 1 |
| C/N=C(\C)N(C)CC=O | 102 ± 1 |

**C[C@@]1(O)NCO[C@@H]1F**

| product | barrier (kcal/mol) |
|---|---|
| CC(=O)C(F)OCN | 46 ± 1 |
| CC1=NCOC1F.O | 58 ± 1 |
| C=C1NCOC1F.O | 65 ± 1 |